Calculated reactions, lowest barriers found (gas phase, electronic energies; relative to separate molecules; machine-learned potential, ±0.8 kcal/mol)

Start: FC1C=CS1.P/C=C\CSCl
* F[C@H]1C[C@@H]([C@H](C=P)CSCl)S1, ΔE = -34 kcal/mol, Ea = 19 kcal/mol  (addition)
* F[C@H]1SC[C@H]1[C@@H](P)/C=C/SCl, ΔE = -32 kcal/mol, Ea = 27 kcal/mol  (addition)
* F[C@H]1C[C@H]([C@@H](P)/C=C\SCl)S1, ΔE = -33 kcal/mol, Ea = 34 kcal/mol  (addition)
* FC1=C[C@H]([C@@H](P)CCSCl)S1, ΔE = -28 kcal/mol, Ea = 38 kcal/mol  (addition)
* FC1=C[C@H]([C@H](P)CCSCl)S1, ΔE = -28 kcal/mol, Ea = 39 kcal/mol  (addition)
* F[C@H]1SC[C@@H]1[C@@H](P)/C=C\SCl, ΔE = -32 kcal/mol, Ea = 40 kcal/mol  (addition)